Calculated reaction energies (gas phase, no zero-point energy; reactants and products apart; closed-shell steps only; ±0.02 eV)

reaction, reaction energy (eV)
F[C@H]1CC[C@H](F)C1>>F.FC1C=CCC1  +0.63
F[C@H]1CC[C@H](F)C1>>F.FC1CC=CC1  +0.63
F[C@H]1CC[C@H](F)C1>>F.F[C@@H]1C[C@@H]2C[C@@H]21  +1.85
F[C@H]1CC[C@H](F)C1>>C=CCC(F)CF  +0.93
C=CNC(=O)O.FCNS>>C=CN.FCNS.O=C=O  +0.15
C=CNC(=O)O.FCNS>>O=C(O)NCCSNCF  -0.97
C=CNC(=O)O.FCNS>>C=CNC(O)(O)N(S)CF  +0.47
C=CNC(=O)O.FCNS>>CC(NC(=O)O)N(S)CF  -0.90
C=CNC(=O)O.FCNS>>O=C(O)NCCN(S)CF  -0.75
C=CCC1=CC(F)C1>>C=CCC(=C)/C=C/F  -0.30
C=CCC1=CC(F)C1>>C[C@H]1C[C@@]12C=C(F)C2  +0.32
C=CCC1=CC(F)C1>>C#C.C=C1CC(F)C1  +1.59
C=CCC1=CC(F)C1>>F[C@H]1C=C2CCC[C@@H]21  -0.32